Easiest reactions found, calculated (electronic energies, gas phase; reactants and products apart; closed-shell steps only)

Reactions of CC(C)(O)C(=O)SC(=N)N

| product | barrier (kJ/mol) | reaction energy (kJ/mol) | kind |
|---|---|---|---|
| CC(C)(O)C(O)=S.N#CN | 118 ± 3 | +92 ± 3 |  |
| CC(C)(O)C(O)=S.N=C=N | 131 ± 3 | +106 ± 3 |  |


Reactions of CC(C)(O)C(S)CN

| product | barrier (kJ/mol) | reaction energy (kJ/mol) | kind |
|---|---|---|---|
| CC(C)(O)[C-](S)C[NH3+] | 267 ± 2 | +246 ± 2 | [1,3] hydrogen shift |
| CC(C)=C(S)CN.O | 293 ± 2 | +62 ± 2 | loss of water |
| C=C(C)C(S)CN.O | 298 ± 2 | +72 ± 2 | loss of water |
| CC(C)(O)C=S.CN | 310 ± 2 | +98 ± 2 | loss of methylamine |
| CC(C)O.NCC=S | 321 ± 2 | +112 ± 2 |  |
| CC(C)=O.NCCS | 368 ± 2 | +49 ± 2 | loss of acetone |
| C.CC(=O)C(S)CN | 370 ± 2 | +31 ± 2 | loss of methane |
| C=N.CC(C)(O)CS | 466 ± 2 | +92 ± 2 |  |


Reactions of C=C1C(CC)=NOC1C

| product | barrier (kJ/mol) | reaction energy (kJ/mol) | kind |
|---|---|---|---|
| C=C(C(=N)CC)C(C)=O | 245 ± 9 | -99 ± 3 |  |
| C=CC(=C)/C(CC)=N\O | 292 ± 3 | +68 ± 3 |  |
| CC/C(N=O)=C1\CC1C | 308 ± 3 | +188 ± 3 | [1,5] shift of a group |
| C=C1C(C)ONC12CC2 | 340 ± 9 | +116 ± 3 |  |
| C=CC(=C)C(CC)N=O | 374 ± 3 | +144 ± 3 |  |


Reactions of N#CCC(=O)/C=C/CO

| product | barrier (kJ/mol) | reaction energy (kJ/mol) | kind |
|---|---|---|---|
| N#CC/C(O)=C/C1CO1 | 213 ± 3 | +61 ± 3 |  |
| C=C=NC(C=C=O)CO | 218 ± 3 | +130 ± 3 | [3,3] sigmatropic shift |
| N#C/C=C(O)\C=C\CO | 250 ± 3 | +13 ± 3 | [1,3] hydrogen shift |
| N#CCC(=O)CC1CO1 | 270 ± 3 | +45 ± 3 |  |
| N#CCC(O)=C=CCO | 306 ± 3 | +97 ± 3 | [1,3] hydrogen shift |
| C=C=CC(=O)CC#N.O | 306 ± 3 | +85 ± 3 | loss of water |
| N=C1CC(=O)C=C1CO | 382 ± 3 | -44 ± 3 |  |


Reactions of CC1CC(O)=CCO1

| product | barrier (kJ/mol) | reaction energy (kJ/mol) | kind |
|---|---|---|---|
| C=CC(=C)O.CC=O | 212 ± 1 | +104 ± 1 | retro-[4+2] cycloaddition |
| CC1CC(=O)CCO1 | 261 ± 1 | -43 ± 1 | [1,3] hydrogen shift |
| C=CC/C(O)=C\CO | 311 ± 1 | +75 ± 1 |  |
| CC1C=C=CCO1.O | 383 ± 1 | +245 ± 2 | loss of water |
| CC(C)OCC=C=O | 384 ± 1 | +63 ± 1 |  |


Reactions of C1=NN=CNC1.C=CCC(=N)N

| product | barrier (kJ/mol) | reaction energy (kJ/mol) | kind |
|---|---|---|---|
| C=CCC(N)(N)N1C=NCC=N1 | 74 ± 4 | -77 ± 4 | addition |
| CC(CC(=N)N)N1C=NN=CC1 | 261 ± 4 | -94 ± 4 | addition |